Computed reactions and their energies (electronic energies, gas phase; reactants and products apart; closed-shell steps only; from a machine-learned potential)

# CC(=S)C1=C(OCF)C1=O

| product | reaction energy (kcal/mol) |
|---|---|
| CC(SCF)=C1C(=O)C1=O | +5.1 ± 0.7 |
| C=C(S)C1=C(OCF)C1=O | +3.8 ± 0.7 |
| CC(=S)C(=C=O)C(=O)CF | -42.1 ± 0.7 |
| O=C1/C(=C2/CS2)C1OCF | +23.5 ± 0.7 |

* * *

# CON1CC1=O.O=C1C/C1=C/Cl

| product | reaction energy (kcal/mol) |
|---|---|
| CON1C[C@]12OC1=C(C1)[C@@H](Cl)O2 | -0.7 ± 0.9 |

* * *

# C=CC#CC(C)OCN

| product | reaction energy (kcal/mol) |
|---|---|
| C=CC=C=CC.NC=O | -10.9 ± 0.6 |
| C=CC#CC(C)=O.CN | +7.2 ± 0.6 |
| CC=C=C1CC1OCN | +18.5 ± 0.6 |
| C=CC1=CC(C)OCN1 | -30.7 ± 0.6 |

* * *

# CS/C=N/C(N)O

| product | reaction energy (kcal/mol) |
|---|---|
| CS/C=N/C=O.N | +7.8 ± 0.5 |
| CS/C=N/C=N.O | +13.7 ± 0.5 |
| CSC=N.NC=O | +1.2 ± 0.5 |
| CSC=N.N=CO | +12.0 ± 0.5 |
| CN(C=S)C(N)O | -5.5 ± 0.5 |

* * *

# CCP(N)CO.NCC1=C(N=S)OO1

| product | reaction energy (kcal/mol) |
|---|---|
| CCP(CO)NS/N=C1/OOC1CN | -37.8 ± 2.2 |
| C[C@H](P(N)CO)[C@@]1(CN)OO/C1=N/S | -43.4 ± 2.2 |
| CCP(CO)NSNC1=C(CN)OO1 | -24.3 ± 2.2 |

* * *

# C1SC2=C1ON2.C=C1OSC(=S)C1=C

| product | reaction energy (kcal/mol) |
|---|---|
| S=c1soc2c1C[C@]13CS[C@@]1(C2)NO3 | -101.0 ± 1.0 |

* * *

# BrC1CCC1.S=C=C=CCCl

| product | reaction energy (kcal/mol) |
|---|---|
| SC(=C=CCCl)[C@@H]1C[C@@H](Br)C1 | -24.8 ± 0.8 |
| SC(=C=CCCl)[C@H]1CC[C@@H]1Br | -25.4 ± 0.8 |
| S=C1CCCC(Br)/C1=C\CCl | -63.4 ± 0.8 |
| S=C=CC(CCl)C1(Br)CCC1 | -36.5 ± 0.8 |

* * *

# CC(C)[SiH2]N.N#COC(N)=O

| product | reaction energy (kcal/mol) |
|---|---|
| CC(C)[SiH](N)/N=C/OC(N)=O | -49.5 ± 0.8 |
| CC(C)[SiH](N)OC#N.NC=O | -37.9 ± 0.8 |
| CC(C)[SiH2]NC(=O)OC#N.N | -4.3 ± 0.8 |
| CC(C)[SiH](N)NC(=O)OC#N.[H][H] | -15.5 ± 0.8 |
| CC(C)([SiH2]N)C(N)=O.N#CO | -4.1 ± 0.8 |

* * *

# NC1=C2CCC2=C=N1

| product | reaction energy (kcal/mol) |
|---|---|
| N#CC1=C([C]N)CC1 | -41.4 ± 0.6 |
| C=C1[C]N=C(N)C1=C | -32.4 ± 2.1 |
| NC1=NC#CC12CC2 | +13.2 ± 0.6 |

* * *

# C/C=C1\OC[C@H](C)O[C@]1(C)N

| product | reaction energy (kcal/mol) |
|---|---|
| C=C(N)/C(=C/C)OCC(C)O | +13.1 ± 0.8 |
| C=CCO/C(=C\C)C(C)(N)O | +17.6 ± 0.8 |
| C/C=C(\O/C=C/C)C(C)(N)O | +11.9 ± 0.8 |

* * *

# CC(=O)C1=CS1.P/C=C/CSCl

| product | reaction energy (kcal/mol) |
|---|---|
| CC(=O)[C@]12[PH2]=C[C@@H](CSCl)[C@H]1S2 | -38.0 ± 0.8 |
| CC(=O)[C@H]1S[C@@H]1[C@@H](P)/C=C/SCl | -57.3 ± 0.9 |

* * *

# BC(CC#CCN)C(=O)Br

| product | reaction energy (kcal/mol) |
|---|---|
| NCC#CC[C@H]1BO[C@@H]1Br | -22.8 ± 0.7 |
| NCC#CC[C@H]1BO[C@H]1Br | -21.6 ± 0.7 |
| BC1(C(=O)Br)C/C1=C\CN | -3.3 ± 0.7 |